Computed reactant, transition state and product (gas phase, electronic energies; machine-learned potential, ±4 kJ/mol)

COCCC(C=O)c1ccncc1 → COCC[C@@]1(C=O)[C@H]2C=NC=C[C@H]21

Reactant (Å):
C -0.796 1.337 0.025
C 0.651 1.169 -0.470
C 1.537 1.907 0.516
O 2.401 1.426 1.203
C -1.037 0.715 1.396
O -2.364 0.902 1.839
C -3.265 -0.028 1.280
C 1.080 -0.249 -0.773
C 2.427 -0.571 -0.938
C 2.782 -1.866 -1.284
N 1.907 -2.856 -1.482
C 0.620 -2.543 -1.330
C 0.163 -1.277 -0.981
H -1.483 0.922 -0.715
H -1.025 2.402 0.093
H 0.729 1.743 -1.400
H 1.297 2.985 0.589
H -0.399 1.196 2.138
H -0.786 -0.351 1.393
H -3.360 0.088 0.197
H -4.233 0.153 1.735
H -2.952 -1.054 1.497
H 3.199 0.169 -0.788
H 3.825 -2.125 -1.408
H -0.088 -3.345 -1.496
H -0.900 -1.115 -0.883

Transition state (Å), 300 kJ/mol above it:
C -0.836 1.218 0.284
C 0.581 1.101 -0.167
C 1.479 2.158 0.203
O 2.650 2.251 -0.155
C -0.986 0.627 1.698
O -2.274 0.818 2.227
C -3.219 -0.112 1.748
C 1.076 -0.005 -1.045
C 2.407 -0.623 -0.778
C 2.670 -1.898 -1.186
N 1.779 -2.743 -1.764
C 0.525 -2.260 -1.918
C 0.112 -1.005 -1.563
H -1.520 0.715 -0.397
H -1.134 2.266 0.337
H 1.301 0.642 -1.934
H 1.041 2.923 0.867
H -0.300 1.143 2.369
H -0.722 -0.437 1.693
H -3.393 -0.005 0.674
H -4.149 0.082 2.273
H -2.896 -1.137 1.954
H 3.181 -0.008 -0.347
H 3.660 -2.306 -1.031
H -0.187 -2.949 -2.354
H -0.916 -0.723 -1.741

Product (Å), at 109 kJ/mol:
C -0.558 0.714 0.421
C 0.672 1.009 -0.394
C 1.379 2.272 -0.065
O 2.447 2.599 -0.527
C -0.190 0.302 1.842
O -1.311 0.053 2.658
C -1.966 -1.158 2.342
C 0.784 0.664 -1.882
C 1.609 -0.098 -0.857
C 1.209 -1.495 -0.649
N 0.180 -2.072 -1.161
C -0.567 -1.358 -2.108
C -0.275 -0.111 -2.522
H -1.145 -0.068 -0.056
H -1.186 1.607 0.461
H 1.295 1.419 -2.461
H 0.843 2.932 0.641
H 0.363 1.102 2.335
H 0.456 -0.584 1.812
H -2.485 -1.107 1.382
H -2.695 -1.336 3.126
H -1.256 -1.990 2.310
H 2.658 0.145 -0.762
H 1.853 -2.108 -0.027
H -1.368 -1.923 -2.562
H -0.815 0.324 -3.351

Bond lengths, start to saddle to product (Å; atoms in order): C2–H16 1.10, 1.96, 2.20; C2–C9 2.53, 2.58, 1.52; C8–H16 2.12, 1.12, 1.08


CC[C@@H](CF)[C@@H]1CC1=N → C=CC(CC)CF.[C-]#[NH+] (retro-[2+1] cycloaddition)

Reactant (Å):
C -1.255 1.858 0.138
C -0.113 1.396 -0.754
C 0.134 -0.110 -0.693
C 1.251 -0.515 -1.632
F 0.938 -0.163 -2.939
C 0.496 -0.569 0.703
C 0.418 -2.085 1.052
C -0.517 -1.119 1.614
N -1.531 -0.988 2.351
H -1.438 2.924 0.017
H -1.033 1.679 1.190
H -2.178 1.330 -0.105
H -0.318 1.670 -1.789
H 0.810 1.912 -0.471
H -0.776 -0.633 -1.006
H 1.412 -1.592 -1.612
H 2.181 -0.006 -1.369
H 1.325 -0.038 1.162
H 0.057 -2.748 0.277
H 1.194 -2.494 1.685
H -1.818 -0.010 2.375

Transition state (Å), 174 kJ/mol above it:
C -1.020 1.944 0.306
C 0.030 1.422 -0.663
C 0.160 -0.099 -0.636
C 1.040 -0.581 -1.777
F 0.453 -0.290 -3.006
C 0.733 -0.591 0.660
C 0.540 -1.958 1.114
C -0.814 -1.653 1.660
N -1.862 -1.069 1.921
H -1.075 3.032 0.285
H -0.790 1.650 1.332
H -2.007 1.561 0.046
H -0.215 1.738 -1.676
H 1.005 1.855 -0.421
H -0.839 -0.529 -0.805
H 1.185 -1.661 -1.736
H 2.011 -0.087 -1.748
H 1.035 0.134 1.404
H 0.451 -2.726 0.348
H 1.191 -2.309 1.908
H -1.970 -0.083 1.682

Product (Å), at 16 kJ/mol:
C -1.318 1.471 0.473
C -0.308 1.399 -0.663
C 0.312 0.013 -0.829
C 1.283 -0.007 -1.999
F 0.623 0.338 -3.168
C 1.056 -0.432 0.400
C 1.086 -1.688 0.850
C -2.873 -1.782 2.748
N -1.821 -1.508 2.317
H -1.793 2.451 0.511
H -0.849 1.296 1.441
H -2.104 0.726 0.349
H -0.787 1.674 -1.602
H 0.494 2.124 -0.496
H -0.476 -0.713 -1.046
H 1.710 -0.998 -2.139
H 2.088 0.717 -1.850
H 1.639 0.327 0.913
H 0.528 -2.475 0.355
H 1.678 -1.966 1.711
H -0.928 -1.272 1.924

Changing bonds at start, saddle and product (Å; atoms numbered as listed): C6–C8 1.47, 2.13, 4.77; C7–C8 1.46, 1.49, 4.39


COc1ccc(CC(C=O)[N+](=O)[O-])cc1 → COc1ccc(C[CH-][N+](=O)O)cc1.[C-]#[O+] (loss of carbon monoxide)

Reactant (Å):
C -0.954 1.635 0.835
C 0.096 2.695 0.471
C 0.272 2.781 -1.035
O 1.216 2.293 -1.595
C -0.459 0.248 0.541
C -0.810 -0.411 -0.628
C -0.331 -1.688 -0.916
C 0.520 -2.319 -0.013
O 1.045 -3.557 -0.189
C 0.718 -4.224 -1.395
C 0.880 -1.669 1.170
C 0.396 -0.403 1.437
N -0.385 4.020 0.973
O 0.260 4.559 1.856
O -1.405 4.462 0.464
H -1.870 1.849 0.283
H -1.179 1.742 1.897
H 1.050 2.505 0.952
H -0.544 3.289 -1.573
H -1.471 0.069 -1.337
H -0.626 -2.168 -1.836
H -0.357 -4.394 -1.472
H 1.059 -3.656 -2.261
H 1.234 -5.177 -1.359
H 1.536 -2.177 1.861
H 0.681 0.090 2.359

Transition state (Å), 187 kJ/mol above it:
C -1.009 1.584 0.891
C 0.085 2.630 0.796
C 0.205 2.834 -1.134
O 0.936 2.227 -1.781
C -0.479 0.212 0.567
C -0.816 -0.430 -0.615
C -0.309 -1.692 -0.932
C 0.556 -2.322 -0.046
O 1.112 -3.543 -0.250
C 0.780 -4.205 -1.455
C 0.903 -1.690 1.152
C 0.388 -0.443 1.449
N -0.259 3.959 0.935
O 0.464 4.806 1.452
O -1.244 4.304 0.140
H -1.831 1.842 0.223
H -1.410 1.598 1.907
H 1.028 2.409 1.282
H -0.784 3.757 -0.859
H -1.489 0.051 -1.313
H -0.598 -2.158 -1.861
H -0.293 -4.397 -1.517
H 1.095 -3.624 -2.323
H 1.316 -5.148 -1.436
H 1.572 -2.199 1.830
H 0.659 0.030 2.385

Product (Å), at 35 kJ/mol:
C -0.937 1.590 1.406
C 0.019 2.625 0.916
C 1.173 2.174 -2.240
O 2.295 2.126 -2.130
C -0.499 0.211 0.970
C -0.700 -0.214 -0.338
C -0.261 -1.463 -0.770
C 0.399 -2.304 0.122
O 0.871 -3.540 -0.189
C 0.681 -3.984 -1.518
C 0.607 -1.892 1.438
C 0.160 -0.647 1.851
N -0.299 3.604 0.126
O 0.431 4.485 -0.371
O -1.652 3.686 -0.243
H -1.936 1.813 1.041
H -0.970 1.627 2.497
H 1.069 2.599 1.159
H -1.603 4.455 -0.830
H -1.201 0.440 -1.041
H -0.435 -1.762 -1.792
H -0.380 -4.046 -1.766
H 1.181 -3.325 -2.231
H 1.122 -4.974 -1.569
H 1.117 -2.558 2.118
H 0.324 -0.338 2.875

Changing bonds at start, saddle and product (Å; atoms numbered as listed): C2–C3 1.52, 1.94, 3.39; C3–H19 1.10, 1.38, 3.86; O15–H19 2.50, 1.23, 0.97